Loss of ethylene: 12 computed examples (electronic energies, gas phase; products apart; closed-shell steps only; ±0.6 kcal/mol)

reaction energy in kcal/mol
CCO/C(O)=C(\C)OC | C=C.COC(C)C(=O)O | -7.1
CCOC1=CPC(C)CO1 | C=C.CC1COC(=O)CP1 | +2.0
CCPN(C)CC | C=C.CCN(C)P | +30.4
CCSC1=C(F)OCC1=O | C=C.O=C1COC(F)C1=S | +37.5
CCCC(=O)C(C)F | C=C.C=C(O)C(C)F | +36.9
CCOC1=CPC(C)CO1 | C=C.CC1COC(O)=CP1 | +17.6
C=COC(O)C(=N)CC | C=C.CCC(=N)C(=O)O | -10.4
CCC(Cl)(Br)C#N | C=C.N=C=C(Cl)Br | +55.5
CCOC1=CC(N)CC1 | C=C.NC1C=C(O)CC1 | +19.6
C=C(F)N(CC)CN | C=C.C=C(F)NCN | +22.2
C=CP(N)CC(C)CCl | C=C.CC(CCl)CP=N | +30.2
CCC(Cl)(Br)C#N | C=C.N#CC(Cl)Br | +31.1